[R][SiH2]Cl with vinyl alcohol (addition): calculated barriers against R (gas phase, electronic energies; relative to separate molecules; lowest routes found)

R = methoxycarbonyl: C=CO.COC(=O)[SiH2]Cl → COC(=O)[SiH](Cl)CCO

barrier, reaction energy (kcal/mol)
- mercapto  35.8 ± 0.4  -29.4 ± 0.4
- carboxymethyl  37.0 ± 0.6  -31.2 ± 0.6
- acetyl  39.0 ± 0.6  -29.7 ± 0.6
- hydroxy  39.8 ± 0.4  -32.3 ± 0.4
- silyl  41.0 ± 0.4  -30.1 ± 0.4
- hydroxymethyl  41.5 ± 0.5  -30.6 ± 0.5
- 2-hydroxyethyl  42.4 ± 0.6  -31.6 ± 0.6
- ethyl  42.7 ± 0.5  -29.7 ± 0.5
- benzyl  42.9 ± 0.8  -29.5 ± 0.8
- methoxycarbonyl  43.1 ± 0.6  -31.2 ± 0.6
- bromo  43.2 ± 0.4  -31.4 ± 0.4
- H  43.9 ± 0.4  -29.4 ± 0.4
- isopropenyl  46.2 ± 0.6  -29.2 ± 0.6